[3,3] sigmatropic shift, calculated (gas phase, no zero-point energy; closed-shell steps only; from a machine-learned potential)

(reaction energy, barrier; kcal/mol)
C=C(C)SC=C=C(F)Br>>C#CC(F)(Br)CC(C)=S  -3.3 ± 0.6  25.7 ± 0.6
C[C@H]1N(S)C=C2C[C@@]21OC#N>>C[C@@H]1C2=C(C2)[C@H](N=C=O)N1S  -12.9 ± 0.8  26.1 ± 0.8
C=CCP(C=C)NC>>C=CCC/C=P/NC  -0.3 ± 0.6  27.1 ± 0.6
C=C/C=C(/N)OC1(F)C=C1>>C=C[C@H](C(N)=O)[C@@H]1C=C1F  -14.0 ± 0.7  27.2 ± 0.7
C=C/C(=N/N=C)OC#CC>>C=NN=C=CCC(C)=C=O  -22.4 ± 0.7  30.0 ± 0.7
C=CC(=O)OC(=O)F>>O=C=CCOC(=O)F  8.2 ± 0.6  32.2 ± 0.6
C=CC(N)S/N=C(/C)SC>>CSC(C)(C/C=C\N)N=S  20.5 ± 2.1  35.6 ± 0.7
COS(=O)(=O)OCc1ccc(Cl)cc1>>C=C1C=CC(Cl)=CC1OS(=O)(=O)OC  31.3 ± 1.0  44.7 ± 1.0
C=C(C)CC(C)(C=O)CF>>C=C(C)CO/C=C(\C)CF  16.0 ± 0.7  49.2 ± 0.7
C=C[SiH2]OC=O>>O=COCC=[SiH2]  56.0 ± 0.4  61.4 ± 0.4
C=COC(=O)CCc1ccccc1>>C=COC(=C)OC1C=CC=CC1=C  66.1 ± 0.5  78.2 ± 0.5
O=c1socc1F>>O=CC1(F)OC1=S  21.4 ± 0.5  96.3 ± 2.1